[1,3] hydrogen shift: 6 computed examples (electronic energies, gas phase; closed-shell steps only; from a machine-learned potential)

(barrier, reaction energy; kcal/mol)
O=C(O)CCCOS(=O)(=O)O → O=S(=O)(O)OCCC=C(O)O: 84.6 ± 0.8, 29.2 ± 0.8
CC(=O)CCCCC1CCC1 → C/C(O)=C/CCCC1CCC1: 74.2 ± 0.4, 10.3 ± 0.4
C/C(CC(Cl)C=O)=N\O → C/C(C/C(Cl)=C\O)=N\O: 72.3 ± 0.6, 5.5 ± 0.6
C1=NP1 → C1=PN1: 78.9 ± 2.0, 17.7 ± 0.2
C=C(CC(O)[SiH3])N(N)S → C=C(CC(O)[SiH3])N([NH3+])[S-]: 35.3 ± 0.6, 23.6 ± 0.7
C=CCCCCOC(C)=O → C=CCCCCOC(=C)O: 74.8 ± 0.4, 26.5 ± 0.4